Lowest calculated barriers found (gas phase, electronic energies; products apart; closed-shell steps only; ±0.02 eV)

reaction, barrier, reaction energy (eV)
[SiH3]C1COC12CCC2 -> C=O.[SiH3]C=C1CCC1 | 2.50 | 0.54
[SiH3]C1COC12CCC2 -> C=C[SiH3].O=C1CCC1 | 2.61 | 0.05
[SiH3]C1COC12CCC2 -> C=CC1(O[SiH3])CCC1 | 2.64 | -1.39